Lowest calculated barriers found (electronic energies, gas phase; reactants and products apart; closed-shell steps only; from a machine-learned potential)

C=C1ON=C[BH-]1[NH+]1CC12CC2=S
→ C#N.C=C1BNCC(=C=S)CO1: barrier 122 ± 4 kJ/mol; energy change -295 ± 4 kJ/mol
→ C=NOC(=C)BN1CC12CC2=S: barrier 233 ± 4 kJ/mol; energy change 14 ± 4 kJ/mol
→ C=C1ON=CBN1CC1CC1=S: barrier 265 ± 4 kJ/mol; energy change -158 ± 4 kJ/mol


C1=C(N2CN2)C1.C=C(P)C1=CC1
→ PC1=C2C[C@H]2[C@@]2(N3CN3)C[C@H]2C1: barrier 54 ± 4 kJ/mol; energy change -325 ± 4 kJ/mol
→ PC1=C2C[C@H]2[C@@H]2C[C@]2(N2CN2)C1: barrier 67 ± 4 kJ/mol; energy change -314 ± 4 kJ/mol


FCC1(Cl)CCC1
→ FC1(CCl)CCC1: barrier 246 ± 2 kJ/mol; energy change -10 ± 2 kJ/mol
→ Cl.FC=C1CCC1: barrier 250 ± 2 kJ/mol; energy change 97 ± 2 kJ/mol
→ Cl.FCC1=CCC1: barrier 251 ± 2 kJ/mol; energy change 104 ± 2 kJ/mol
→ FC[C@H]1CC[C@H]1Cl: barrier 307 ± 2 kJ/mol; energy change 6 ± 2 kJ/mol
→ FC1(Cl)CCCC1: barrier 335 ± 2 kJ/mol; energy change -88 ± 2 kJ/mol
→ CC/C=C(/Cl)CF: barrier 335 ± 9 kJ/mol; energy change 2 ± 2 kJ/mol
→ C=C(Cl)CCCF: barrier 356 ± 2 kJ/mol; energy change -14 ± 2 kJ/mol


NC1(C=C=CF)CO1
→ N=C(C=C=CF)CO: barrier 130 ± 2 kJ/mol; energy change -69 ± 2 kJ/mol
→ NC1=C/C(=C\F)OC1: barrier 139 ± 2 kJ/mol; energy change -170 ± 2 kJ/mol
→ N/C(C=O)=C/C=C/F: barrier 189 ± 9 kJ/mol; energy change -184 ± 2 kJ/mol
→ C#CC(F)CC(N)=O: barrier 231 ± 2 kJ/mol; energy change -174 ± 2 kJ/mol
→ N/C(=C\C#CF)CO: barrier 233 ± 3 kJ/mol; energy change -19 ± 2 kJ/mol
→ C#CCF.N=C1CO1: barrier 263 ± 3 kJ/mol; energy change 108 ± 2 kJ/mol
→ CO/C(N)=C/C#CF: barrier 313 ± 2 kJ/mol; energy change 4 ± 2 kJ/mol


C=CN1CNC[C@]1(C)[C@H](C)O
→ C[C@H]1O[C@@H](C)[C@@]2(C)CNCN12: barrier 219 ± 3 kJ/mol; energy change -47 ± 3 kJ/mol
→ C=C(CNC/N=C\C)C(C)O: barrier 263 ± 3 kJ/mol; energy change 68 ± 3 kJ/mol
→ C=CN1CNCC1(C)C=C.O: barrier 309 ± 3 kJ/mol; energy change 73 ± 3 kJ/mol
→ C=CN1CNCC1C.CC=O: barrier 388 ± 3 kJ/mol; energy change 78 ± 3 kJ/mol
→ C=CN(CN=C)[C@@H](C)[C@H](C)O: barrier 453 ± 3 kJ/mol; energy change 70 ± 3 kJ/mol
→ C[C@H](O)[C@]12CCCN1CNC2: barrier 482 ± 3 kJ/mol; energy change -62 ± 3 kJ/mol


CCOC(=O)C(C)Cl
→ C=C.CC(Cl)C(=O)O: barrier 220 ± 2 kJ/mol; energy change 80 ± 2 kJ/mol
→ C=CC(=O)OCC.Cl: barrier 257 ± 2 kJ/mol; energy change 70 ± 2 kJ/mol
→ C=CC(O)(Cl)OCC: barrier 296 ± 2 kJ/mol; energy change 105 ± 2 kJ/mol
→ CCO/C(O)=C(/C)Cl: barrier 311 ± 2 kJ/mol; energy change 113 ± 2 kJ/mol
→ CC(Cl)=C=O.CCO: barrier 332 ± 2 kJ/mol; energy change 196 ± 2 kJ/mol
→ CCOC(C)C(=O)Cl: barrier 352 ± 2 kJ/mol; energy change 53 ± 2 kJ/mol
→ CC(Cl)[C]O.CC=O: barrier 448 ± 2 kJ/mol; energy change 316 ± 2 kJ/mol


C=CC(=C)C(N)(F)C(=C)C
→ C=CC(=C)C(=N)C(=C)C.F: barrier 170 ± 3 kJ/mol; energy change 53 ± 3 kJ/mol
→ C=C1C[C@H](C)C(=C)[C@]1(N)F: barrier 221 ± 3 kJ/mol; energy change -59 ± 3 kJ/mol
→ C=C[C@]1(C)C=C(C)[C@@]1(N)F: barrier 301 ± 9 kJ/mol; energy change 24 ± 3 kJ/mol
→ C=C[C@]1(C)N[C@@]1(F)C(=C)C: barrier 311 ± 3 kJ/mol; energy change 55 ± 3 kJ/mol
→ C=CC(=C)C1(F)NC1(C)C: barrier 333 ± 3 kJ/mol; energy change 47 ± 3 kJ/mol
→ C=C=C=C.CC(C)=C(N)F: barrier 343 ± 3 kJ/mol; energy change 200 ± 3 kJ/mol


O=C(O)/C=C\C1CCC1
→ O/C1=C/C=C/CCCO1: barrier 269 ± 2 kJ/mol; energy change 118 ± 2 kJ/mol
→ C=CC1CCC1.O=C=O: barrier 297 ± 2 kJ/mol; energy change -13 ± 2 kJ/mol
→ O=C1OC1CC1CCC1: barrier 299 ± 2 kJ/mol; energy change 115 ± 2 kJ/mol


O=S(=O)(O)Cc1ccc(F)cc1
→ O=S1(=O)CC2=CCC(F)=CC2O1: barrier 272 ± 4 kJ/mol; energy change 120 ± 4 kJ/mol
→ O=S(O)(O)=Cc1ccc(F)cc1: barrier 287 ± 4 kJ/mol; energy change 202 ± 4 kJ/mol
→ Cc1ccc(F)cc1.O=S(=O)=O: barrier 301 ± 4 kJ/mol; energy change 111 ± 4 kJ/mol


CN(CC(C)(C)CN)SN
→ CNCC(C)(C)CN.N=S: barrier 211 ± 3 kJ/mol; energy change 157 ± 3 kJ/mol
→ C=N.CC(C)CN(C)SN: barrier 437 ± 3 kJ/mol; energy change 91 ± 3 kJ/mol


C=C(CC=S)OCN
→ C=N.CC(=O)CC=S: barrier 157 ± 2 kJ/mol; energy change 35 ± 2 kJ/mol
→ C=C(O)CC=S.C=N: barrier 197 ± 2 kJ/mol; energy change 80 ± 2 kJ/mol
→ C=C(/C=C/S)OCN: barrier 234 ± 2 kJ/mol; energy change -1 ± 2 kJ/mol
→ C=C1CCSNCO1: barrier 274 ± 2 kJ/mol; energy change -20 ± 2 kJ/mol


CC#C/C=C(/C)N
→ CC=C=CC(C)=N: barrier 191 ± 2 kJ/mol; energy change 12 ± 2 kJ/mol